[R]C=CC=O with phosphaethene (addition): calculated barriers against R (electronic energies, gas phase; relative to separate molecules; lowest routes found; from a machine-learned potential)

R = carboxy: C=P.O=C/C=C/C(=O)O → CPC(C=C=O)C(=O)O

R,barrier / kJ/mol,reaction energy / kJ/mol
H,103 ± 2,-116 ± 2
carboxy,109 ± 3,-122 ± 3
ethyl,113 ± 2,-104 ± 2
methyl,113 ± 2,-104 ± 2
methylsulfonyl,118 ± 3,-135 ± 3
phenyl,122 ± 4,-94 ± 4
difluoromethyl,123 ± 3,-119 ± 3
phenoxy,146 ± 4,-94 ± 4